Ring opening, calculated reaction energy and barrier (electronic energies, gas phase; closed-shell steps only)

(reaction energy, barrier; kcal/mol)
CSC1C=C=C(O)C(C)=C1 | C#C/C(O)=C(C)\C=C/SC | -4.1 ± 0.7 | 36.9 ± 0.7
C=C(CC)C1CC=C1CC | C=C/C(=C\C(=C)CC)CC | -8.7 ± 0.4 | 39.9 ± 0.4
FCOC1CCS1 | FC/[O+]=C/CC[S-] | 55.5 ± 2.1 | 59.4 ± 2.1
NC1(N)C=CC1 | C=CC=C(N)N | -18.0 ± 0.4 | 29.9 ± 0.4
CC1=NCNC=C1F | C=N/C(C)=C(/F)C=N | 15.3 ± 0.6 | 26.7 ± 0.6
CSC1=CCN1O | C=C/C(=N/O)SC | -23.9 ± 0.5 | 17.9 ± 0.5
CC1C=C(C#CN(N)CN)O1 | C/C=C/C(=O)C#CN(N)CN | -26.1 ± 0.8 | 26.9 ± 0.8
CC1=C(Cl)C(CCO)C1 | C=C(C)/C(Cl)=C/CCO | -6.0 ± 0.6 | 36.6 ± 0.6
FC12CC=C1OCC2=S | C=CC1=C(F)C(=S)CO1 | -34.7 ± 0.6 | 29.9 ± 0.7
CC1CC(C(=O)O)=C1O | C=C(C(=O)O)/C(O)=C\C | 5.2 ± 0.4 | 46.4 ± 0.4